Easiest reactions found, calculated (electronic energies, gas phase; relative to separate molecules; products apart, ions in contact; closed-shell steps only; from a machine-learned potential)

reaction, barrier, reaction energy (kcal/mol)
C[C@@]12C[C@]1(O)CC[C@@H]2C#N>>CC1(C)C(=O)CCC1C#N  67.4 ± 0.7  -20.6 ± 0.7
C[C@@]12C[C@]1(O)CC[C@@H]2C#N>>C[C@@H]1CC(=O)CC[C@@H]1C#N  70.3 ± 0.7  -22.4 ± 0.7
C[C@@]12C[C@]1(O)CC[C@@H]2C#N>>CC[C@H](C#N)[C@]1(C)CC1=O  94.6 ± 0.7  22.2 ± 0.7
C[C@@H]1CCPO[C@H]1C>>CCC(C)CCP=O  64.2 ± 2.1  7.5 ± 0.6
C[C@@H]1CCPO[C@H]1C>>C=CC(C)CCPO  66.2 ± 0.6  16.1 ± 0.6
C[C@@H]1CCPO[C@H]1C>>CC(=O)C(C)CCP  79.5 ± 0.6  17.7 ± 0.6
C[C@@H]1CCPO[C@H]1C>>CC(C)C1CCPO1  89.8 ± 0.6  2.5 ± 0.6
C[C@@H]1CCPO[C@H]1C>>C[C@@H]1OP2CC[C@H]1C2.[H][H]  91.2 ± 0.7  17.0 ± 0.6
CC1CC(N)=C1N>>C=C(N)/C(N)=C/C  32.5 ± 0.5  -9.7 ± 0.5
CC1CC(N)=C1N>>CC1CC(=N)C1=N.[H][H]  72.0 ± 0.5  27.2 ± 0.5
CC1CC(N)=C1N>>CCCC(N)=C=N  92.5 ± 0.5  6.7 ± 0.5
CC1CC(N)=C1N>>CC(C)C(N)=C=N  93.0 ± 0.5  5.7 ± 0.5
C#C/C(OC)=C(\O)SC>>C=C=C(OC)C(=O)SC  36.1 ± 0.6  -19.0 ± 0.6
C#C/C(OC)=C(\O)SC>>C#CC(=C=O)OC.CS  47.2 ± 0.6  29.6 ± 0.6
C#C/C(OC)=C(\O)SC>>C=C=C=C(O)SC.C=O  59.3 ± 0.6  16.9 ± 0.6
CC(N)(F)OC=N>>CC(=N)F.NC=O  24.8 ± 0.5  1.1 ± 0.5
CC(N)(F)OC=N>>CC(=N)OC(N)F  38.8 ± 0.5  -0.3 ± 0.5
CC(N)(F)OC=N>>CC(=N)OC=N.F  42.1 ± 0.5  13.9 ± 0.5
CC(N)(F)OC=N>>C=C(N)OC=N.F  44.0 ± 0.5  23.4 ± 0.5
C=[N+]=[N-].[N-]=[N+]=NC(=O)CCl>>[N-]=[N+]=NC1(CCl)N=NCO1  23.1 ± 0.7  -13.7 ± 0.7
C=[N+]=[N-].[N-]=[N+]=NC(=O)CCl>>C=[N+](N=[N+]=[N-])/N=C(\[O-])CCl  39.7 ± 0.7  17.8 ± 0.7
C=[N+]=[N-].[N-]=[N+]=NC(=O)CCl>>[N-]=[N+]=NC/N=N\C(=O)CCl  52.0 ± 0.7  1.4 ± 0.7
C=[N+]=[N-].[N-]=[N+]=NC(=O)CCl>>C=N/N=N/N=N\C(=O)CCl  54.4 ± 0.7  21.8 ± 0.7
C=C1N=N1.OCS>>CC1=NN1SCO  32.9 ± 0.5  -17.1 ± 0.5
C=C1N=N1.OCS>>CC1=N[N-]1.OC=[SH+]  52.1 ± 2.1  25.8 ± 2.1
COC(C)N=C=C1CN1O>>C=COC.N#CC1CN1O  31.0 ± 0.7  -15.2 ± 0.7
COC(C)N=C=C1CN1O>>COC(C)/N=C(/O)C1=NC1  38.2 ± 0.7  -57.2 ± 0.7